Calculated relative energies of isomers, kcal/mol (gas phase, electronic energies; best shapes found; machine-learned potential, ±0.6 kcal/mol)

C[C@@H](F)C[C@H]1COC=C1Cl  0.0
C[C@@H](F)C[C@]1(/C=C/Cl)CO1  18.3
C[C@@H](F)C[C@@]1(/C=C\Cl)CO1  19.1
CC(F)CC1=C(CCl)OC1  19.7
CC(F)CC(=C=CCl)CO  22.2

C1=C2CSCC2CC1  0.0
CSCC1=CC=CC1  11.0
CSCC1=CCC=C1  11.1

CC(F)(C=O)CF  0.0
C=C(F)C(F)OC  15.3
CO/C=C(\F)CF  24.2
C=[O+][CH-]C(F)CF  68.7

OC1=N[C@@]2(Br)CCC[C@@H]12  0.0
C=CC/C(Br)=C\C(=N)O  12.7
C=CCC(N)(Br)C=C=O  16.9
C=CCC1(Br)CC(O)=N1  19.1
C[C@@H]1C[C@]2(Br)N=C(O)[C@H]12  23.7
C=CCC1(Br)C=C(O)N1  34.9